Hydrogen shift: 10 computed examples (gas phase, no zero-point energy; closed-shell steps only; from a machine-learned potential)

(barrier, reaction energy; kcal/mol)
ClC1=CNC=NC1>>ClC1=C[NH2+]C=N[CH-]1  59.0 ± 0.5  48.8 ± 0.5
N[C@@](O)(S)N1C[C@@H](O)B1CO>>NC(O)(S)[N+]1=CC(O)[BH-]1CO  64.7 ± 0.8  16.6 ± 0.8
CN=C=C1CCCC=N1>>C[N+]#CC1=CCCC[N-]1  64.9 ± 0.7  39.1 ± 0.7
CN(C)C1=CNCO1>>CN(C)C1[CH-][NH+]=CO1  68.6 ± 0.6  32.7 ± 0.6
COCC1=C(Br)OCC1>>COCC1C[CH-][O+]=C1Br  70.7 ± 0.6  45.8 ± 2.1
N=C1OCCNC1CCCl>>N=C1O[CH-]C[NH2+]C1CCCl  74.7 ± 0.7  69.3 ± 0.7
CPN1OCCCC1C>>CP[NH+]1OCC[CH-]C1C  78.8 ± 0.6  76.8 ± 0.6
Nc1ccc(CC(Cl)Cl)cc1>>N=C1C=CC(CC(Cl)Cl)=CC1  81.4 ± 0.8  27.8 ± 0.8
CCC(Cl)Cc1ccc(N)cc1>>CCC(Cl)CC1=CCC(=N)C=C1  82.4 ± 0.8  27.6 ± 0.8
COCC1=C(Br)OCC1>>COCC1=C(Br)[OH+]C[CH-]1  87.1 ± 0.7  69.2 ± 0.6